Computed activation energies (electronic energies, gas phase; from a machine-learned potential)

Reactions of ClC1=C[C@@H]2CC[C@H]1C2
* C=C.ClC1=CCC=C1, barrier 47.8 ± 0.6 kcal/mol
* C=CC1CC=C(Cl)C1, barrier 76.6 ± 0.6 kcal/mol

Reactions of C[Si](C)(C)C1=C[C@@H]2CC[C@H]1C2
* C=C.C[Si](C)(C)C1=CCC=C1, barrier 48.4 ± 0.8 kcal/mol
* CCC1C=CC([Si](C)(C)C)=C1, barrier 69.5 ± 2.1 kcal/mol
* C=C[C@H]1CC=C[C@@H]1[Si](C)(C)C, barrier 72.9 ± 0.8 kcal/mol
* C=CC1CC=C([Si](C)(C)C)C1, barrier 76.6 ± 0.8 kcal/mol
* C[Si](C)(C)[C@]12C[C@@H]3CC[C@H]1[C@@H]32, barrier 87.1 ± 2.1 kcal/mol